Calculated barriers (electronic energies, gas phase; ±0.6 kcal/mol)

{
 "reactant": "C[BH2-]/[NH+]=C/CS(C)(=O)=O",
 "reactions_kcal_mol": [
  {
   "product": "CBN=CCS(C)(=O)=O.[H][H]",
   "barrier": 45.8,
   "type": "loss of hydrogen"
  },
  {
   "product": "BN=CCS(C)(=O)=O.C",
   "barrier": 50.6,
   "type": "loss of methane"
  },
  {
   "product": "C[BH2-][N+]1=CCS1(C)(=O)O",
   "barrier": 57.3
  },
  {
   "product": "C=S(=O)(O)C/C=[NH+]/[BH2-]C",
   "barrier": 65.7,
   "type": "[1,3] hydrogen shift"
  }
 ]
}

---

{
 "reactant": "N[C@H]([SiH3])[C@@]1(O)C[C@H]1CO",
 "reactions_kcal_mol": [
  {
   "product": "N/C=C1/CC1CO.O[SiH3]",
   "barrier": 49.6
  },
  {
   "product": "NC([SiH3])C(=O)CCCO",
   "barrier": 70.3
  },
  {
   "product": "C[C@@H](CO)C(=O)[C@H](N)[SiH3]",
   "barrier": 74.1
  },
  {
   "product": "C=C1C[C@]1(O)[C@H](N)[SiH3].O",
   "barrier": 82.8,
   "type": "loss of water"
  },
  {
   "product": "NC([SiH3])C1=C(CO)C1.O",
   "barrier": 86.2,
   "type": "loss of water"
  },
  {
   "product": "N[C@H]([SiH3])C1=C[C@H]1CO.O",
   "barrier": 88.4,
   "type": "loss of water"
  }
 ]
}